Lowest calculated barriers found (electronic energies, gas phase; relative to the pair in contact; products in contact)

COCC=O.[Cl-]
1. CO/C=C/O.[Cl-]; barrier 151 ± 2 kJ/mol; ΔE 4 ± 2 kJ/mol
2. CO/C=C\O.[Cl-]; barrier 154 ± 2 kJ/mol; ΔE -7 ± 2 kJ/mol
3. CCl.O=CC[O-]; barrier 176 ± 2 kJ/mol; ΔE 144 ± 2 kJ/mol
4. OC1COC1.[Cl-]; barrier 243 ± 2 kJ/mol; ΔE 5 ± 2 kJ/mol
5. Cl.O=CC=O.[CH3-]; barrier 297 ± 9 kJ/mol; ΔE 294 ± 9 kJ/mol
6. COC.[C-]#[O+].[Cl-]; barrier 299 ± 2 kJ/mol; ΔE 9 ± 2 kJ/mol
7. C=O.CC=O.[Cl-]; barrier 305 ± 9 kJ/mol; ΔE 24 ± 2 kJ/mol
8. C=C=O.CO.[Cl-]; barrier 307 ± 2 kJ/mol; ΔE 7 ± 2 kJ/mol


O=CCc1ccncc1.[CH2-]C#N
1. N#CCC1(CC=O)C=C[N-]C=C1; barrier 56 ± 4 kJ/mol; ΔE -5 ± 4 kJ/mol
2. CC#N.O=CCC1=C=C[N-]C=C1; barrier 83 ± 4 kJ/mol; ΔE 67 ± 4 kJ/mol